[1,5] hydrogen shift, calculated reaction energy (gas phase, no zero-point energy; from a machine-learned potential, ±2 kJ/mol)

reaction energy in kJ/mol
C=N/C(C)=C(\N)Br → C/N=C(/C)C(=N)Br: -8
C=C=C(F)C(=N)N → C#CC(F)=C(N)N: 23
C=C(OC)/C(Br)=C(/C)CC → C/C=C(C)\C(Br)=C(/C)OC: 1
CCCC(=O)/C=N\C → C=N/C=C(\O)CCC: -7
NNC1=CC=CC1 → NNC1C=CC=C1: 33